Easiest reactions found, calculated (electronic energies, gas phase; reactants and products apart; closed-shell steps only)

{
 "reactant": "O=C=C(F)[C@@H]1NN[Si@H]1Cl",
 "reactions_kcal_mol": [
  {
   "product": "O=C1C(F)=CNN[SiH]1Cl",
   "barrier": 35.0,
   "reaction_energy": -34.5,
   "error": 0.6,
   "type": "[1,3] shift of a group"
  },
  {
   "product": "FC1=C2O[Si@H](Cl)NN[C@@H]12",
   "barrier": 38.1,
   "reaction_energy": -5.3,
   "error": 0.6
  },
  {
   "product": "O=C[C@@]1(F)[C@@H]2N1N[Si@H]2Cl",
   "barrier": 42.3,
   "reaction_energy": -4.4,
   "error": 2.1
  },
  {
   "product": "OC1=C(F)[C@@H]2N1N[Si@H]2Cl",
   "barrier": 55.9,
   "reaction_energy": 1.5,
   "error": 0.7
  },
  {
   "product": "O=[C-]/C(F)=C1/N[NH2+][SiH]1Cl",
   "barrier": 66.6,
   "reaction_energy": 40.1,
   "error": 0.7,
   "type": "hydrogen shift"
  }
 ]
}


{
 "reactant": "CCC(=O)N1CN1S",
 "reactions_kcal_mol": [
  {
   "product": "CC/C(O)=N/CN=S",
   "barrier": 13.7,
   "reaction_energy": -11.9,
   "error": 2.1
  },
  {
   "product": "CC/C(O)=N/C=N/S",
   "barrier": 27.0,
   "reaction_energy": -42.0,
   "error": 2.1
  },
  {
   "product": "CCC(=O)NCN=S",
   "barrier": 33.0,
   "reaction_energy": -28.9,
   "error": 2.1
  }
 ]
}


{
 "reactant": "SN1CNCSS1",
 "reactions_kcal_mol": [
  {
   "product": "S=S1CNCN1S",
   "barrier": 34.0,
   "reaction_energy": 10.8,
   "error": 2.1,
   "type": "[1,2] shift of a group"
  },
  {
   "product": "C=NCN(S)SS",
   "barrier": 37.0,
   "reaction_energy": 12.9,
   "error": 0.6
  },
  {
   "product": "[S-]N1CNCS[SH+]1",
   "barrier": 52.0,
   "reaction_energy": 40.3,
   "error": 0.5,
   "type": "[1,3] hydrogen shift"
  },
  {
   "product": "C=NCSSNS",
   "barrier": 64.8,
   "reaction_energy": 10.7,
   "error": 0.5
  }
 ]
}


{
 "reactant": "C/N=C(\\F)CF.N#CC(=O)SO",
 "reactions_kcal_mol": [
  {
   "product": "CNC(F)(CF)OSC(=O)C#N",
   "barrier": 17.8,
   "reaction_energy": -12.4,
   "error": 0.8,
   "type": "addition"
  },
  {
   "product": "CN(C(=N)C(=O)SO)/C(F)=C/F",
   "barrier": 39.5,
   "reaction_energy": -5.1,
   "error": 0.8,
   "type": "addition"
  },
  {
   "product": "C=NC(F)(CF)/N=C/C(=O)SO",
   "barrier": 41.0,
   "reaction_energy": -9.5,
   "error": 0.8,
   "type": "addition"
  }
 ]
}


{
 "reactant": "C=C1[C@@H]2S[C@]12Br.FC1N=CNO1",
 "reactions_kcal_mol": [
  {
   "product": "C[C@]1(N2C=NO[C@@H]2F)[C@@H]2S[C@@]21Br",
   "barrier": 33.4,
   "reaction_energy": -36.2,
   "error": 0.8,
   "type": "addition"
  },
  {
   "product": "FC1=N[C@@H](C[C@@H]2[C@@H]3S[C@]23Br)NO1",
   "barrier": 48.5,
   "reaction_energy": -31.8,
   "error": 0.9,
   "type": "addition"
  }
 ]
}


{
 "reactant": "CCBC1C2CN1C2",
 "reactions_kcal_mol": [
  {
   "product": "CCB1CC2CN1C2",
   "barrier": 14.0,
   "reaction_energy": -54.9,
   "error": 0.6
  },
  {
   "product": "C=[N+]1CC=C[BH-]1CC",
   "barrier": 14.1,
   "reaction_energy": -62.7,
   "error": 0.6
  },
  {
   "product": "C=[N+]1CC2[BH-](CC)C21",
   "barrier": 37.5,
   "reaction_energy": -12.9,
   "error": 0.6,
   "type": "[1,4] shift of a group"
  },
  {
   "product": "C=CC/N=C\\BCC",
   "barrier": 39.3,
   "reaction_energy": -41.7,
   "error": 2.1
  }
 ]
}


{
 "reactant": "BC(=C)NCO",
 "reactions_kcal_mol": [
  {
   "product": "OCNC1BC1",
   "barrier": 34.5,
   "reaction_energy": 21.1,
   "error": 0.4
  },
  {
   "product": "BC(C)=N.C=O",
   "barrier": 39.7,
   "reaction_energy": 22.1,
   "error": 0.5,
   "type": "loss of formaldehyde"
  },
  {
   "product": "BC(=C)N.C=O",
   "barrier": 47.8,
   "reaction_energy": 18.0,
   "error": 0.4,
   "type": "loss of formaldehyde"
  },
  {
   "product": "BC(=C)N=C.O",
   "barrier": 59.7,
   "reaction_energy": 16.2,
   "error": 0.5,
   "type": "loss of water"
  }
 ]
}


{
 "reactant": "CC1CC=NOC1(C)C",
 "reactions_kcal_mol": [
  {
   "product": "C=C(C)C(C)CCN=O",
   "barrier": 65.7,
   "reaction_energy": 28.7,
   "error": 0.7
  },
  {
   "product": "C=C(C)C(C)C/C=N\\O",
   "barrier": 66.3,
   "reaction_energy": 13.5,
   "error": 0.6
  },
  {
   "product": "CC(C)C1(C)CC=NO1",
   "barrier": 85.3,
   "reaction_energy": -1.8,
   "error": 0.6
  },
  {
   "product": "C=C(C)O/N=C\\CCC",
   "barrier": 114.0,
   "reaction_energy": 17.8,
   "error": 0.6
  }
 ]
}


{
 "reactant": "CC/C(C)=C(\\NP[SiH3])C(F)Cl",
 "reactions_kcal_mol": [
  {
   "product": "C/C=C(C)/C(=C\\F)NP[SiH3].Cl",
   "barrier": 47.3,
   "reaction_energy": 18.4,
   "error": 0.8,
   "type": "loss of hydrogen chloride"
  },
  {
   "product": "C=C(CC)/C(=C\\F)NP[SiH3].Cl",
   "barrier": 50.0,
   "reaction_energy": 18.6,
   "error": 0.8,
   "type": "loss of hydrogen chloride"
  },
  {
   "product": "C/C=C(C)\\C(=C\\F)NP[SiH3].Cl",
   "barrier": 51.0,
   "reaction_energy": 14.3,
   "error": 0.8,
   "type": "loss of hydrogen chloride"
  },
  {
   "product": "C/C=C(\\C)C(=N)C(F)Cl.[SiH3]P",
   "barrier": 53.0,
   "reaction_energy": 19.2,
   "error": 2.1
  },
  {
   "product": "C.C=C(C)/C(=N/P[SiH3])C(F)Cl",
   "barrier": 67.8,
   "reaction_energy": 15.9,
   "error": 0.8,
   "type": "loss of methane"
  }
 ]
}


{
 "reactant": "CC1(P)OC1=O",
 "reactions_kcal_mol": [
  {
   "product": "CC(=P)C(=O)O",
   "barrier": 25.4,
   "reaction_energy": -27.4,
   "error": 0.4
  },
  {
   "product": "CC(=O)P.[C-]#[O+]",
   "barrier": 28.6,
   "reaction_energy": -13.9,
   "error": 0.4,
   "type": "retro-[2+1] cycloaddition"
  },
  {
   "product": "C=C(P)C(=O)O",
   "barrier": 36.7,
   "reaction_energy": -25.4,
   "error": 0.4
  }
 ]
}


{
 "reactant": "CS/C(N)=C/CCC(=O)[SiH3]",
 "reactions_kcal_mol": [
  {
   "product": "C[SH+]/C([NH-])=C/CCC(=O)[SiH3]",
   "barrier": 63.6,
   "reaction_energy": 53.4,
   "error": 0.7,
   "type": "[1,3] hydrogen shift"
  },
  {
   "product": "CS[C@@H](N)[C@@H]1CC=C([SiH3])O1",
   "barrier": 75.3,
   "reaction_energy": -0.2,
   "error": 0.7
  }
 ]
}


{
 "reactant": "COC#CC(F)C(N)(N)N",
 "reactions_kcal_mol": [
  {
   "product": "COC=C=CF.N=C(N)N",
   "barrier": 43.5,
   "reaction_energy": 1.0,
   "error": 0.8
  },
  {
   "product": "COC(F)=C=CC(N)(N)N",
   "barrier": 52.2,
   "reaction_energy": -5.5,
   "error": 0.8,
   "type": "[1,3] shift of a group"
  },
  {
   "product": "COC#CC(F)C(=N)N.N",
   "barrier": 55.6,
   "reaction_energy": 8.5,
   "error": 0.7,
   "type": "loss of ammonia"
  }
 ]
}